[1,3] shift of a group: 6 computed examples (electronic energies, gas phase; closed-shell steps only)

(reaction energy, barrier; kcal/mol)
- ClC1=CC(Cl)(Br)CO1 → ClC1=CC(Cl)(Br)OC1: -0.8 ± 0.6, 28.8 ± 0.6
- CN(CCl)C(=O)CS(C)=O → [CH2-][S+](C)OC(=O)N(C)CCl: +17.9 ± 0.7, 51.6 ± 0.7
- C=CSNC(O)(C=N)CC → CCC(O)(C=N)NCC=S: -2.9 ± 0.7, 63.5 ± 2.1
- CO/N=C(\C)C#CCF → C=C=C(F)/C(C)=N/OC: +1.3 ± 0.6, 68.2 ± 0.6
- O=[N+]([O-])C1=CCCS1(=O)=O → O=S1(=O)CCC=C=[N+]([O-])O1: +39.1 ± 0.7, 74.5 ± 0.7
- CN(C)C(=O)CC#N → C=C=NC(=O)N(C)C: +24.2 ± 0.6, 81.3 ± 0.6